Calculated relative energies of isomers, kcal/mol (gas phase, no zero-point energy; best shapes found; ±0.5 kcal/mol)

isomer,energy
C=C(C=O)CCC,0
CCCC1=COC1,29
CCCC1C=[O+][CH-]1,76